Isomers, calculated energies in eV (electronic energies, gas phase; best shapes found)

| isomer | energy |
|---|---|
| C=C1CSC(C)C1=O | 0.00 |
| C=C1CSCCC1=O | 0.08 ± 0.02 |
| C=C1CSC(C)=C1O | 0.27 ± 0.02 |
| C=C1CS[C@@H]2C[C@]12O | 0.98 ± 0.02 |
| C=CSCC(=C)C=O | 1.09 ± 0.02 |
| C=CSCC(C)=C=O | 1.14 ± 0.02 |

| isomer | energy |
|---|---|
| O=C1C(=C=S)C[C@@H]2C[C@H]12 | 0.00 |
| S=C=C1CC=CC12CO2 | 1.05 ± 0.09 |
| S=C=C1C[C@@H]2CO[C][C@H]12 | 2.86 ± 0.09 |
| S=C=C1CC2C=C1OC2 | 3.83 ± 0.09 |

| isomer | energy |
|---|---|
| CP(C)/C=C/[O-] | 0.00 |
| CP(C)/[C-]=C/O | 1.54 ± 0.02 |
| CP(C)/C=[C-]/O | 1.88 ± 0.02 |
| [CH2-]P(C)/C=C/O | 1.92 ± 0.02 |

| isomer | energy |
|---|---|
| CC(=O)N/C=C/[O-] | 0.00 |
| C=C([O-])N/C=C/O | 0.99 ± 0.02 |
| CC(=O)N/[C-]=C/O | 1.45 ± 0.02 |
| CC(=O)N/C=[C-]/O | 1.48 ± 0.02 |